Calculated start, saddle point and product (gas phase, no zero-point energy; ±0.8 kcal/mol)

C=C=C(F)C1=C(O)CCC1=O → C=CC(F)=C1C(=O)CCC1=O ([1,5] hydrogen shift)

Reactant (Å):
C -1.4 1.6 -2.7
C -0.7 1.6 -1.6
C 0.1 1.6 -0.5
F 0.7 2.7 -0.2
C 0.3 0.4 0.3
C 0.4 -0.9 -0.1
O 0.3 -1.3 -1.4
C 0.6 -1.8 1.0
C 0.7 -1.0 2.2
C 0.4 0.4 1.8
O 0.3 1.4 2.5
H -2.5 1.9 -2.6
H -1.1 1.3 -3.7
H 0.1 -0.6 -1.9
H 1.5 -2.4 0.8
H -0.2 -2.6 1.0
H -0.1 -1.3 3.0
H 1.6 -1.0 2.7

Transition state (Å), 16.2 kcal/mol above it:
C -1.2 1.7 -2.8
C -0.4 1.1 -1.9
C -0.1 1.4 -0.5
F 0.3 2.6 -0.2
C 0.0 0.4 0.4
C 0.2 -0.9 -0.1
O 0.1 -1.3 -1.3
C 0.7 -1.9 1.0
C 0.7 -1.0 2.3
C 0.3 0.4 1.8
O 0.3 1.4 2.6
H -1.9 2.4 -2.6
H -1.1 1.3 -3.8
H -0.0 -0.3 -1.9
H 1.6 -2.3 0.7
H -0.0 -2.7 1.0
H -0.1 -1.3 3.0
H 1.6 -1.0 2.8

Product (Å), at -21.7 kcal/mol:
C -0.9 2.1 -2.7
C -0.5 1.0 -2.0
C -0.3 1.2 -0.6
F -0.5 2.4 -0.1
C 0.1 0.2 0.3
C 0.3 -1.2 -0.1
O 0.2 -1.7 -1.2
C 0.7 -2.0 1.1
C 0.6 -1.1 2.3
C 0.3 0.3 1.7
O 0.3 1.3 2.4
H -1.0 3.1 -2.3
H -1.0 2.0 -3.8
H -0.4 0.1 -2.4
H 1.7 -2.4 0.9
H 0.0 -2.9 1.2
H -0.1 -1.3 3.0
H 1.6 -1.0 2.8

Changing bonds at start, saddle and product (Å; atoms numbered as listed): O7–H14 0.97, 1.18, 2.21; C2–H14 2.30, 1.43, 1.08